Calculated reactions (gas phase, no zero-point energy; relative to the pair in contact; closed-shell steps only)

reactant: C#CCCC(N)=O.[Cl-]
product: NC(=O)CCl.[CH-]=C=C
barrier: 69.8 ± 0.6 kcal/mol

reactant: C#CCCC(N)=O.[Cl-]
product: C=C(N)[O-].C=C=CCl
barrier: 71.6 ± 0.6 kcal/mol

reactant: C#CCCC(N)=O.[Cl-]
product: C#CCC.N=C=O.[Cl-]
barrier: 73.5 ± 0.6 kcal/mol

reactant: CC(=O)NN.[Cl-]
product: C/C([O-])=N\Cl.N
barrier: 80.7 ± 2.0 kcal/mol

reactant: CC(=O)NCCO.[Cl-]
product: C/C([O-])=N/CCCl.O
barrier: 65.7 ± 0.6 kcal/mol

reactant: CC(=O)NCCO.[Cl-]
product: CC(=N)[O-].OCCCl
barrier: 89.9 ± 0.6 kcal/mol

reactant: CC(=O)Nc1ccccc1.[Cl-]
product: CC(=N)[O-].Clc1ccccc1
barrier: 81.7 ± 0.8 kcal/mol

reactant: CC(=O)Nc1ccccc1.[Cl-]
product: C/C([O-])=N\Cl.c1ccccc1
barrier: 119.8 ± 2.1 kcal/mol

reactant: NC(=O)Cc1ccc(Cl)cc1.[Cl-]
product: C=C(N)[O-].Clc1ccc(Cl)cc1
barrier: 71.6 ± 0.8 kcal/mol

reactant: NC(=O)Cc1ccc(Cl)cc1.[Cl-]
product: NC([O-])(CCl)c1ccc(Cl)cc1
barrier: 101.1 ± 0.8 kcal/mol

reactant: CCCC(N)=O.[Cl-]
product: CCCC(=N)[O-].Cl
barrier: 81.1 ± 0.5 kcal/mol

reactant: CCCC(N)=O.[Cl-]
product: CC.N/C([O-])=C\Cl
barrier: 102.0 ± 0.5 kcal/mol

reactant: CCCC(N)=O.[Cl-]
product: C=C(N)[O-].CCCl
barrier: 104.2 ± 0.5 kcal/mol

reactant: CC(=O)NCO.[Cl-]
product: C/C(O)=N/CO.[Cl-]
barrier: 37.3 ± 0.5 kcal/mol

reactant: CC(=O)NCO.[Cl-]
product: C/C([O-])=N/CCl.O
barrier: 67.0 ± 0.5 kcal/mol

reactant: NC(=O)CC1CCC1.[Cl-]
product: [CH2-]CCC(Cl)CC(N)=O
barrier: 78.0 ± 0.7 kcal/mol

reactant: NC(=O)CC1CCC1.[Cl-]
product: C=C(N)[O-].ClC1CCC1
barrier: 99.5 ± 0.7 kcal/mol

reactant: CC(=O)N[N+](=O)[O-].[Cl-]
product: CC(=O)N=[N+]([O-])[O-].Cl
barrier: 15.7 ± 0.6 kcal/mol

reactant: CC(=O)N[N+](=O)[O-].[Cl-]
product: CC(=O)Cl.N=[N+]([O-])[O-]
barrier: 31.2 ± 0.6 kcal/mol

reactant: CC(=O)N[N+](=O)[O-].[Cl-]
product: CC(=N)[O-].O=[N+]([O-])Cl
barrier: 62.3 ± 0.6 kcal/mol

reactant: NC(=O)CC=O.[Cl-]
product: C=CO.N=C([O-])Cl
barrier: 57.2 ± 0.5 kcal/mol

reactant: CC(=O)Nc1ccc(C#N)cc1.[C-]#N
product: C#N.C/C([O-])=N/c1ccc(C#N)cc1
barrier: 5.8 ± 1.0 kcal/mol

reactant: CC(=O)Nc1ccc(C#N)cc1.[C-]#N
product: CC=O.N#CN=c1cc[c-](C#N)cc1
barrier: 107.0 ± 2.2 kcal/mol

reactant: CC(=O)NCF.[C-]#N
product: C#N.C/C([O-])=N/CF
barrier: 8.8 ± 0.6 kcal/mol

reactant: CC(=O)NCF.[C-]#N
product: CC([O-])(C#N)NCF
barrier: 27.8 ± 0.6 kcal/mol

reactant: CC(=O)NCF.[C-]#N
product: C#N.C=C([O-])NCF
barrier: 31.8 ± 0.6 kcal/mol

reactant: CC(=O)NCF.[C-]#N
product: C[C]NCF.[N-]=C=O
barrier: 80.8 ± 0.6 kcal/mol